[1,5] hydrogen shift, calculated (gas phase, no zero-point energy; closed-shell steps only; ±0.7 kcal/mol)

barrier, reaction energy in kcal/mol
- C1=NNCC1=C1CC1 → C1=C(C2CC2)CN=N1: 82.4, -10.3
- C=CC(=C\C)/C(=C/SC)CC → C=CC(C=C)=C(CC)CSC: 66.4, +3.9
- C=C(C)/C(N)=C\S → CC(C)=C(N)C=S: 23.0, -8.8
- C[C@H](C1=CCCN=C1)[C@@H]1CN1 → C[C@H](C1=CN=CCC1)[C@@H]1CN1: 46.5, +0.2
- CCC#CC(N)C(C)=O → CC=C=[C-]C([NH3+])C(C)=O: 56.1, +50.0
- C=C=C=C(CC)C(F)PO → CC#C/C(=C\C)C(F)PO: 60.5, -14.2